Computed activation energies (gas phase, no zero-point energy; closed-shell steps only; ±0.8 kcal/mol)

reaction, barrier (kcal/mol)
CCC/C(B(C)ON)=C(/C)S>>C=C(B(C)ON)C(C)=S.CC  62.1
CCC/C(B(C)ON)=C(/C)S>>CCC[C@@]1(B(C)ON)C[C@H]1S  79.7